[1,6] hydrogen shift: 5 computed examples (gas phase, electronic energies; closed-shell steps only)

barrier, reaction energy in kcal/mol
C=C(C=O)/C(C)=C(\C)S | C=C(C=[OH+])/C(C)=C(\C)[S-] | 53 ± 2 | 42 ± 2
N/C=C/SC=O | N=C[CH-]/[S+]=C\O | 60 ± 1 | 46 ± 1
CC=C=C=C(C)OCF | CCC#C[C-](C)/[O+]=C/F | 80 ± 2 | 42 ± 2
O=C=C1P/C1=C/O | O=CC1=[PH]=C1C=O | 41 ± 1 | 1 ± 1
CC(=C=O)C1=NCC1 | C/C([C]O)=C1\CC=N1 | 84 ± 1 | 56 ± 1